[1,2] hydrogen shift: 10 computed examples (gas phase, no zero-point energy; closed-shell steps only; machine-learned potential)

(barrier, reaction energy; kcal/mol)
C=C=C(CN=S)N=N | C=C=C(/C=[NH+]\[S-])N=N | 50.3 ± 2.1 | -15.1 ± 2.1
[O-]CCCC(Cl)c1ccc(Cl)cc1 | O[CH-]CCC(Cl)c1ccc(Cl)cc1 | 67.6 ± 0.9 | 36.9 ± 0.9
C=NN1CC(CN)C1=C | [CH]NN1CC(CN)C1=C | 84.6 ± 0.6 | 43.1 ± 0.6
Cc1ccc(C(Cl)CCC[O-])cc1 | Cc1ccc(C(Cl)CC[CH-]O)cc1 | 66.7 ± 0.9 | 38.6 ± 0.9
[O-]CCCC(Cl)Cc1ccccc1 | O[CH-]CCC(Cl)Cc1ccccc1 | 65.2 ± 0.9 | 38.9 ± 0.9
[O-]CCCC(Cl)c1ccco1 | O[CH-]CCC(Cl)c1ccco1 | 65.8 ± 0.8 | 37.7 ± 0.8
C=C1CNC(CC)=NN1 | C=C1CNC(CC)=[NH+][N-]1 | 63.3 ± 0.6 | 21.1 ± 0.6
CC(=N)SC#CO | CC(=N)[S+]=C=C[O-] | 59.3 ± 0.5 | 13.8 ± 0.5
C=NC1CC=NO1 | C=NC1C[C]NO1 | 72.8 ± 0.5 | 35.1 ± 0.5
NC(Cl)CCC[O-] | NC(Cl)CC[CH-]O | 68.9 ± 0.5 | 41.7 ± 0.5